Lowest calculated barriers found (gas phase, no zero-point energy; products apart; from a machine-learned potential)

Reactions of C=C(O)C#C[C@@H]1P[C@H]1O
* C=C(O)C#CC(P)C=O, barrier 198 ± 9 kJ/mol, reaction energy -31 ± 3 kJ/mol
* OC1=C=C=CC(O)PC1, barrier 226 ± 3 kJ/mol, reaction energy 38 ± 3 kJ/mol
* C=C(O)C#CC1C=P1.O, barrier 237 ± 3 kJ/mol, reaction energy 85 ± 3 kJ/mol
* CC(O)=C=C=C1PC1O, barrier 289 ± 3 kJ/mol, reaction energy 52 ± 3 kJ/mol
* OC1=C=C=CPC(O)C1, barrier 290 ± 9 kJ/mol, reaction energy 18 ± 3 kJ/mol
* C=C(O)C#CCPC=O, barrier 323 ± 3 kJ/mol, reaction energy -29 ± 3 kJ/mol
Reactions of C=C(OCC)OCCOC
* C=C.COCCOC(C)=O, barrier 169 ± 2 kJ/mol, reaction energy -43 ± 2 kJ/mol
* CCCC(=O)OCCOC, barrier 288 ± 2 kJ/mol, reaction energy -150 ± 2 kJ/mol
* C#COCC.COCCO, barrier 351 ± 2 kJ/mol, reaction energy 179 ± 2 kJ/mol
* C#COCCOC.CCO, barrier 503 ± 9 kJ/mol, reaction energy 191 ± 2 kJ/mol
Reactions of C=C1OCC[C@@](O)(OC)[C@H]1C
* C=C1OCCC(=O)C1C.CO, barrier 193 ± 2 kJ/mol, reaction energy 49 ± 2 kJ/mol
* C=C(OCC)C(C)C(=O)OC, barrier 331 ± 2 kJ/mol, reaction energy -34 ± 2 kJ/mol